Easiest calculated reactions found for CN(C)CN=C=S, by partner (gas phase, electronic energies; relative to separate molecules; closed-shell steps only; ±3 kJ/mol)

hydrogen bromide: CN(C)C/N=C(/S)Br, barrier 81 kJ/mol, ΔE 5 kJ/mol
cyclopentadiene: CN(C)CN1C(=S)[C@@H]2C=C[C@H]1C2, barrier 127 kJ/mol, ΔE -58 kJ/mol
silane: CN(C)CN([SiH3])C=S, barrier 175 kJ/mol, ΔE -130 kJ/mol
trimethylphosphine: CN(C)C/N=C(/S)CP(C)C, barrier 333 kJ/mol, ΔE -5 kJ/mol